Loss of ethanol: 6 computed examples (gas phase, no zero-point energy; products apart; closed-shell steps only; from a machine-learned potential)

(barrier, reaction energy; eV)
CCCC(O)CCO → CC/C=C/O.CCO: 5.06 ± 0.02, 1.03 ± 0.01
CCO[C@](C)(CN)[C@@H](C)F → C=C(CN)C(C)F.CCO: 2.97 ± 0.03, 0.79 ± 0.03
CCOC(=C=C=S)NCl → CCO.S=C=C=C=NCl: 2.18 ± 0.03, 1.07 ± 0.03
CCO[C@H](C)N[C@@](C)(N)CC → C/C=N/C(C)(N)CC.CCO: 2.46 ± 0.03, 0.54 ± 0.03
CCCC(O)CCO → CCCC=O.CCO: 4.04 ± 0.01, 0.66 ± 0.01
CCOC(O)(Cl)C(C)C → CC(C)C(=O)Cl.CCO: 1.83 ± 0.03, 0.30 ± 0.03